Loss of hydrogen fluoride, calculated barrier and reaction energy (gas phase, no zero-point energy; products apart; closed-shell steps only; ±2 kJ/mol)

barrier, reaction energy in kJ/mol
C[C@H](F)O[C@@H]1C=CO1 | C=COC1C=CO1.F | 238 | +91
NC(F)C1CC1 | F.N=CC1CC1 | 181 | +64
C=C(F)C(F)NC | C#CC(F)NC.F | 347 | +135
[OH+]=C=C1[BH2-]C1(F)C#CBr | F.[O+]#CC1=C(C#CBr)[BH2-]1 | 166 | -48
C=C1CC(C)(F)CC1=O | C=C1CC(=C)C(=O)C1.F | 246 | +79
C=C(C)[C@](C)(Br)[C@H](F)CC | C=C(C)C(C)(Br)/C=C/C.F | 255 | +57